Loss of methanethiol: 6 computed examples (electronic energies, gas phase; products apart; closed-shell steps only; machine-learned potential)

(barrier, reaction energy; eV)
- CO[C@](O)(SC)[C@H]1NN1C → COC(=O)C1NN1C.CS: 1.77 ± 0.03, -0.10 ± 0.03
- C#CC(/C=C/C)SSC → C#CC(=S)/C=C/C.CS: 2.70 ± 0.03, +0.87 ± 0.03
- CCCSCS → CCC=S.CS: 3.00 ± 0.09, +0.87 ± 0.02
- CSC1(CCCBr)CS1 → BrCC/C=C1\CS1.CS: 3.33 ± 0.09, +1.39 ± 0.03
- CCCSCS → C/C=C/S.CS: 3.74 ± 0.09, +0.92 ± 0.02
- C=C[C@H](C=O)[C@](O)(CO)CS → C=CC(C=O)C(=O)CO.CS: 3.96 ± 0.03, +0.59 ± 0.03